[1,3] hydrogen shift, calculated reaction energy and barrier (gas phase, no zero-point energy; closed-shell steps only; ±0.6 kcal/mol)

reaction energy, barrier in kcal/mol
CB[C@H]1[C@H](O)C=C[C@]1(C)N>>C[BH2-][C@H]1C(=[OH+])C=C[C@]1(C)N  17.8  24.7
COC1=C(CSC(=O)S)NO1>>COC1=C(CSC(O)=S)NO1  6.4  33.1
CC1=C(Cl)NC1NC=S>>CC1=C(Cl)[NH2+]C1/N=C\[S-]  21.1  42.5
N=C/N=C(/N)CF>>N=CNC(=N)CF  1.4  46.8
CCC1=C(O)N=CC1(C)C>>CCC1=C([O-])[NH+]=CC1(C)C  18.4  48.0
CCCC(F)(F)C(N)=O>>CCCC(F)(F)C(=N)O  12.9  49.2
CCC(=S)C1CCN=C1N>>CCC(=S)C1CCNC1=N  2.3  53.8
C=CNC1CCC1=C>>C=C1CCC1/N=C/C  -4.7  62.8
CCC1(S)OCCC1=S>>CCC1(S)OCC=C1S  4.1  64.8
C/N=N/SC#CN>>C=NNSC#CN  2.0  65.4
COC(N)(CN)C(C)=O>>C=C(O)C(N)(CN)OC  10.9  68.9
CC(C/C=C/N)OCCO>>CC(CCC=N)OCCO  -0.6  71.4
C=C(C(C)C)N(C)C>>C=C([C-](C)C)[NH+](C)C  58.1  71.5
CCC(PO)C(C)=O>>C=C(O)C(CC)PO  14.7  74.8
CO[C@]1(C)NC(=O)[C@@H](N)[C@@H]1C>>CO[C@]1(C)NC(O)=C(N)[C@@H]1C  25.9  86.8